Calculated reactions (gas phase, electronic energies; relative to separate molecules; closed-shell steps only; from a machine-learned potential, ±0.03 eV)

C=CN(N)CCl.CC(F)C(=O)Br
1. C/C(F)=C(/Br)OC(C)N(N)CCl; activation energy 1.37 eV  (addition)
2. C/C(F)=C(/Br)OCCN(N)CCl; activation energy 2.40 eV  (addition)
3. C=C(N(N)CCl)[C@](O)(Br)[C@H](C)F; activation energy 3.42 eV  (addition)

* * *

CC/N=C(/C)C(C)C#N
1. C=C(NCC)C(C)C#N; activation energy 2.81 eV  ([1,3] hydrogen shift)
2. C=C=NCC.CC=C=N; activation energy 3.26 eV
3. C.C/C=N/C(C)=C\C#N; activation energy 3.43 eV  (loss of methane)

* * *

C=C1CN1C#N.SN1CC=CC1
1. CC1(SN2CC=CC2)CN1C#N; activation energy 1.32 eV  (addition)
2. N#CN1C=C1CC1CCN(S)C1; activation energy 1.89 eV  (addition)

* * *

NN1[C@H](F)[C@H]1C(=O)O
1. N=NC(F)CC(=O)O; activation energy 1.52 eV
2. N/N=C(\F)C=C(O)O; activation energy 1.74 eV
3. NN1C(=C(O)O)C1F; activation energy 3.25 eV  ([1,3] hydrogen shift)
4. NN1C(=C=O)C1F.O; activation energy 3.51 eV  (loss of water)